Easiest reactions found, calculated (gas phase, electronic energies; relative to separate molecules; products apart, ions in contact; closed-shell steps only)

{"reactant": "C[C@H](CCl)C[BH2-]/[NH+]=C/[C@](C)(N)F", "reactions_kcal_mol": [{"product": "CC(CCl)C[BH-]1[NH2+]C1C(C)(N)F", "barrier": 57, "reaction_energy": -9, "error": 1}]}

{"reactant": "CC(=S)/C(C)=C/[SiH3]", "reactions_kcal_mol": [{"product": "C=C(S)/C(C)=C/[SiH3]", "barrier": 59, "reaction_energy": 6, "error": 1, "type": "[1,3] hydrogen shift"}, {"product": "C/C(S)=C(/C)C=[SiH2]", "barrier": 60, "reaction_energy": 19, "error": 1, "type": "[1,5] hydrogen shift"}]}

{"reactant": "Fc1[nH]c[c-][nH+]1", "reactions_kcal_mol": [{"product": "C#CNC(=N)F", "barrier": 19, "reaction_energy": -8, "error": 1, "type": "ring opening"}, {"product": "Fc1ncc[nH]1", "barrier": 39, "reaction_energy": -52, "error": 1, "type": "[1,2] hydrogen shift"}, {"product": "FC1=NC[C]N1", "barrier": 42, "reaction_energy": -5, "error": 1, "type": "[1,2] hydrogen shift"}, {"product": "N=C=CN[C]F", "barrier": 47, "reaction_energy": 19, "error": 1, "type": "ring opening"}]}

{"reactant": "NC[S+]1[BH2-]OC(ON)=C1", "reactions_kcal_mol": [{"product": "C=N.NOC1C=[S+][BH2-]O1", "barrier": 53, "reaction_energy": 36, "error": 1}, {"product": "NCS[BH2-]OC1=C[NH2+]O1", "barrier": 61, "reaction_energy": 52, "error": 1, "type": "[1,6] shift of a group"}]}

{"reactant": "C[SiH](C)C(N)N(O)CN", "reactions_kcal_mol": [{"product": "C[Si-](C)C(N)[NH+](O)CN", "barrier": 55, "reaction_energy": 47, "error": 1, "type": "[1,3] hydrogen shift"}, {"product": "C[SiH](C)C(N)/N=C\\N.O", "barrier": 57, "reaction_energy": -33, "error": 1, "type": "loss of water"}, {"product": "C[SiH](C)/C(N)=N/CN.O", "barrier": 58, "reaction_energy": -35, "error": 1, "type": "loss of water"}]}

{"reactant": "C/N=C/C1=CC1.CC1=C(C=O)N1", "reactions_kcal_mol": [{"product": "C[N-]/C=C1\\C[C@H]1[C@]1(C=O)[NH+]=C1C", "barrier": 5, "reaction_energy": -15, "error": 2, "type": "addition"}, {"product": "CN1C=C2C[C@H]2[C@@]2(C=O)N[C@@]12C", "barrier": 7, "reaction_energy": -79, "error": 1, "type": "[4+2] cycloaddition"}]}

{"reactant": "C=CC(C)O[SiH3]", "reactions_kcal_mol": [{"product": "C/C=C/C.O=[SiH2]", "barrier": 49, "reaction_energy": 25, "error": 1}, {"product": "CC1CC[SiH2]O1", "barrier": 57, "reaction_energy": -26, "error": 1}, {"product": "C=CC=C.O[SiH3]", "barrier": 64, "reaction_energy": 13, "error": 1, "type": "loss of butadiene"}, {"product": "C/C=C/CO[SiH3]", "barrier": 65, "reaction_energy": 1, "error": 1, "type": "[1,3] shift of a group"}, {"product": "C=C=CC.O[SiH3]", "barrier": 79, "reaction_energy": 25, "error": 1}]}

{"reactant": "CON/C=N/CN", "reactions_kcal_mol": [{"product": "CO/N=C/NCN", "barrier": 44, "reaction_energy": -9, "error": 1, "type": "[1,3] hydrogen shift"}, {"product": "CO.N=C=NCN", "barrier": 73, "reaction_energy": -25, "error": 1, "type": "loss of methanol"}, {"product": "C[O-].NC#[N+]CN", "barrier": 81, "reaction_energy": 48, "error": 2, "type": "loss of methoxide"}]}